Computed reactant, transition state and product (electronic energies, gas phase; ±4 kJ/mol)

CO[C@H]1C(=O)NC(=O)[C@H]1CCO → CO[C@H]1C(=O)N=C(O)[C@H]1CCO ([1,3] hydrogen shift)

Reactant (Å):
O 2.2 -1.6 -0.4
C 1.1 -1.1 -0.7
N 0.7 -0.8 -2.0
C -0.6 -0.3 -2.0
O -1.2 -0.1 -3.1
C -1.0 0.1 -0.6
C 0.0 -0.6 0.3
O -0.9 1.4 -0.5
C -2.0 2.1 -1.1
C 0.5 0.2 1.5
C 1.6 -0.4 2.3
O 1.5 -1.8 2.5
H 1.2 -1.1 -2.8
H -2.0 -0.3 -0.4
H -0.4 -1.6 0.7
H -2.0 2.0 -2.2
H -3.0 1.8 -0.7
H -1.9 3.2 -0.8
H -0.4 0.3 2.1
H 0.7 1.2 1.2
H 2.6 -0.2 1.8
H 1.7 0.0 3.3
H 1.9 -2.2 1.7

Transition state (Å), 227 kJ/mol above it:
O 2.1 -1.6 -0.6
C 1.0 -1.0 -0.7
N 0.7 -0.9 -2.0
C -0.6 -0.3 -2.1
O -1.2 -0.1 -3.1
C -1.1 0.1 -0.6
C -0.1 -0.6 0.3
O -1.0 1.5 -0.5
C -2.1 2.2 -1.1
C 0.4 0.2 1.5
C 1.7 -0.4 2.1
O 1.6 -1.8 2.3
H 1.9 -1.4 -1.9
H -2.1 -0.3 -0.5
H -0.5 -1.6 0.7
H -2.0 2.1 -2.2
H -3.0 1.8 -0.7
H -2.0 3.2 -0.8
H -0.4 0.2 2.2
H 0.7 1.2 1.2
H 2.6 -0.2 1.5
H 1.8 0.0 3.1
H 2.0 -2.3 1.6

Product (Å), at +76 kJ/mol:
O 2.1 -1.5 -0.6
C 1.0 -0.9 -0.9
N 0.6 -0.7 -2.2
C -0.7 -0.2 -2.1
O -1.4 0.0 -3.1
C -1.1 0.1 -0.6
C 0.0 -0.6 0.2
O -1.1 1.5 -0.4
C -2.2 2.1 -0.9
C 0.5 0.2 1.4
C 1.7 -0.5 2.1
O 1.4 -1.8 2.4
H 2.6 -1.6 -1.5
H -2.1 -0.3 -0.4
H -0.4 -1.6 0.6
H -2.2 2.1 -2.0
H -3.1 1.7 -0.5
H -2.1 3.2 -0.6
H -0.3 0.4 2.0
H 0.9 1.2 1.0
H 2.6 -0.4 1.6
H 1.8 0.0 3.1
H 1.7 -2.4 1.7

Changing bonds at start, saddle and product (Å; atoms numbered as listed): N3–H13 1.01, 1.34, 2.29; O1–H13 2.61, 1.34, 0.97